Loss of ammonia: 6 computed examples (gas phase, no zero-point energy; products apart; closed-shell steps only; ±0.6 kcal/mol)

barrier, reaction energy in kcal/mol
- C[C@@H]1CC[C@](N)([C@@H](C)N)C1 → C[C@H]1C=C([C@@H](C)N)CC1.N: 72.2, +13.4
- CC(N)(N)C1=COCO1 → CC(=N)C1=COCO1.N: 55.9, +9.0
- CCC(=O)[C@@](C)(N)[C@H](O)Cl → C=C(C(=O)CC)C(O)Cl.N: 74.0, +21.9
- CN1NCC1N → CN1C=CN1.N: 75.9, +22.6
- CC1CC(CN)=N1 → C=C1CC(C)=N1.N: 76.6, +12.6
- C=C1CC(N)NS1 → C=C1C=CNS1.N: 68.5, +12.7